Addition: 10 computed examples (gas phase, no zero-point energy; relative to separate molecules; closed-shell steps only; machine-learned potential)

(barrier, reaction energy; eV)
NNC[SiH3].ON1C=CSC1>>NN(C[SiH3])C1CN(O)CS1  1.98 ± 0.03  -1.15 ± 0.03
CC(Br)C=C=N.CN1OC(=O)O1>>CC(Br)C=C=NC1(O)ON(C)O1  2.05 ± 0.04  +0.32 ± 0.04
N=c1c#cc(=O)o[pH]1.OC(O)(O)CS>>[NH-]C1=C=C([SH+]CC(O)(O)O)C(=O)OP1  0.23 ± 0.04  -0.36 ± 0.04
O/N=C/N1CS1.ONCC1C=C1>>[O-]N(/C=[N+]1/CS1)[C@@H]1C[C@H]1CNO  0.79 ± 0.04  -1.72 ± 0.04
CON(C)PC.O=C1C=COC1>>CPN(C)OCOC1C=COC1  3.37 ± 0.04  0.00 ± 0.04
C#CN=C=C.CC(F)CN>>C=C=NC(=C)CC(F)CN  2.67 ± 0.03  -1.93 ± 0.03
C=NC1NN1.C[SiH2]C(N)=S>>C[SiH2]C(=N)SN(C)C1NN1  2.16 ± 0.03  +0.07 ± 0.03
CN/C=C/CF.O=C(Cl)C1=NOO1>>C/N=C\[C@@H](CF)[C@@](O)(Cl)C1=NOO1  1.39 ± 0.04  -0.40 ± 0.04
CC(=N)N=S.S=C1CN=CO1>>CC(=N)N(S)Sc1cnco1  0.31 ± 0.09  -1.38 ± 0.09
C=C1CC2=C(C1)OO2.S=C1CCSN1>>C1=C(SCC2CC3=C(C2)OO3)NSC1  1.44 ± 0.04  -0.43 ± 0.04